Isomers, calculated energies in kcal/mol (gas phase, electronic energies; best shapes found; ±0.6 kcal/mol)

isomer,energy
CC1=C(F)CC(C=O)=C1,0.0
CC1=CC(C=O)C=C1F,5.3
CC1=CC(C=O)=CC1F,6.8
CC1=CC2=COC1(F)C2,74.6

isomer,energy
C[C@@H]1CCC(=O)[C@H](C)[C@H]1P,0.0
CC[C@H]1CC(=O)[C@H](C)[C@H]1P,2.8
C[C@@H]1[C@@H](P)[C@H]2CC[C@]1(O)C2,5.0
CC[C@@H](P)[C@H]1CCC(=O)C1,5.4
CC[C@@H](P)[C@H]1CC=C(O)C1,16.1
CC[C@]1(O)CC[C@H](C=P)C1,16.2

isomer,energy
COC1=CCC(S)=C1Cl,0.0
COC#CC/C(S)=C/Cl,46.2
CO[C]C1C/C(=C/Cl)S1,69.0

isomer,energy
N#CC[C@@H]1[C@@H]2C=CC=C[C@@H]21,0.0
N#C/C=C/C1C=CCC=C1,0.1
C1=C[C@H]2C3=N[C@@H]1[C@@H]1[C@H](C3)[C@@H]12,42.3

isomer,energy
CC(=N)S/C(C)=C\[BH-]=[NH2+],0.0
C=C1S[C@@](C)(N)[C@H]1BN,3.8
C=C(N)S/C(C)=C\[BH-]=[NH2+],6.4

isomer,energy
CC1=CCC(Cl)=C(C)C1,0.0
CC1=C[C@@H](C)[C@H]2C[C@@]12Cl,15.4
C=C1C[C@@H](C)[C@H]2C[C@@]12Cl,16.9

isomer,energy
C=NOC(C)CC=S,0.0
C[C@@H]1C[C@@H]2CN(O1)S2,7.5
C=CCC(C)ON=S,11.4
C=CCC1CN(O)S1,15.0

isomer,energy
C#CCC(C=[N+](C)C)C(C)=O,0.0
C=C1CC1(C=[N+](C)C)C(C)=O,0.8
CC(=O)C(C=[N+](C)C)C1C=C1,18.2

isomer,energy
CC1=C(C[SiH3])SC(Cl)C1,0.0
C[C@@H]1C[C@@H](Cl)S[C@]12C[SiH2]2,17.6
C/C(=C/CCl)C(=S)C[SiH3],17.7
CC(=C=C[SiH3])CC(S)Cl,32.8
CC1=C(C[SiH3])[SH+]C(Cl)[CH-]1,58.9

isomer,energy
CC(=S)C(=C=O)C(=O)CF,0.0
CC(=S)C1=C(OCF)C1=O,42.1
C=C(S)C1=C(OCF)C1=O,45.9
CC(SCF)=C1C(=O)C1=O,47.2
O=C1/C(=C2/CS2)C1OCF,65.6